Loss of acetylene, calculated barrier and reaction energy (gas phase, electronic energies; products apart; closed-shell steps only)

(barrier, reaction energy; kcal/mol)
C=C=C(OC)C(Cl)C=C | C#C.C=C/C(=C\Cl)OC | 68.4 ± 0.6 | +23.8 ± 0.6
C=CCC(=C)C(=C)O | C#C.C=C(C)C(=C)O | 69.3 ± 0.3 | +36.6 ± 0.3
C=CC(Cl)(OC)C(=C)NC | C#C.CN/C(C)=C(\Cl)OC | 70.8 ± 0.7 | +40.7 ± 0.7
C#CC(O)(CC)C(C)C | C#C.CCC(=O)C(C)C | 75.9 ± 0.4 | +11.5 ± 0.4
C#C[Si@H](N)C[C@@H](Cl)C#N | C#C.N#CC(Cl)C[SiH]=N | 82.6 ± 0.7 | +62.6 ± 0.6
C=CO[C@]1(C)C[C@H]1C | C#C.C[C@@H]1C[C@@]1(C)O | 83.5 ± 0.3 | +33.4 ± 0.3
C#CC(O)(CC)C(C)C | C#C.CCC(O)=C(C)C | 84.0 ± 0.4 | +23.0 ± 0.4
C=COC(=C)C(C)([SiH3])S | C#C.C=C(O)C(C)([SiH3])S | 86.8 ± 0.6 | +32.3 ± 0.6